[1,3] hydrogen shift, calculated barrier and reaction energy (gas phase, no zero-point energy; closed-shell steps only; from a machine-learned potential)

(barrier, reaction energy; kcal/mol)
C/C=C(/N)C1CCP1>>C/[C-]=C(/[NH3+])C1CCP1  73.5 ± 0.6  70.2 ± 0.6
C=C(OC)PC(C)(C)C>>CO/C(C)=P/C(C)(C)C  68.5 ± 0.6  -0.5 ± 0.6
NCCOC(=O)S>>NCCOC(O)=S  34.6 ± 0.5  7.1 ± 0.5
CC(C)C[C@H](C)N[C@H](C)S>>CC(C)C[C@H](C)[NH2+][C@H](C)[S-]  32.9 ± 0.7  19.5 ± 0.7
C=C1CC(O)=C1Cl>>CC1=CC(O)=C1Cl  82.0 ± 0.5  35.0 ± 0.5
COc1cc(CF)n(C)c1>>COC1=C[NH+](C)/C(=C\F)[CH-]1  96.6 ± 0.7  62.3 ± 0.7
C/C(CCl)=N\CCO>>C/C(=C\Cl)NCCO  61.3 ± 0.6  4.5 ± 0.6
CC1(CC=O)CCCC1=O>>CC1(CC=O)CCC=C1O  77.9 ± 0.4  13.0 ± 0.4
CS[C@H](C)[C@](C)(O)C(C)=O>>C=C(O)[C@@](C)(O)[C@@H](C)SC  74.8 ± 0.7  13.5 ± 0.7
CCON=C=C(N)O>>CCO/N=C/C(N)=O  18.0 ± 0.6  -46.4 ± 0.6
C/C=C\C(=O)N(CC=O)OC>>C/C=C\C(=O)N(/C=C/O)OC  70.3 ± 0.8  9.4 ± 0.8
C/C(O)=C(/Br)OC=N>>CC(=O)C(Br)OC=N  61.3 ± 0.6  -10.9 ± 0.6
C[C@H]1O[C@@H](N)C=C1N>>C[C@H]1O[C@@H](N)CC1=N  73.8 ± 0.6  -1.2 ± 0.6
C=C=C=C(O)CO>>C=C=CC(=O)CO  44.4 ± 0.3  -22.3 ± 0.3